Calculated reaction path (gas phase, electronic energies; ±6 kJ/mol)

C=C(NO)C(=S)C1CCS1 → C=C(NO)C(=S)/C=C/CS

19
reactant, positions in Å
C -0.64 0.77 1.90
C -0.64 1.33 0.68
N -1.07 2.64 0.44
O -0.97 3.45 1.59
C -0.21 0.59 -0.52
S 0.01 1.33 -1.95
C 0.03 -0.89 -0.35
C 0.47 -1.74 -1.55
C 1.50 -2.58 -0.79
S 1.59 -1.33 0.55
H -0.90 1.36 2.77
H -0.34 -0.25 2.05
H -0.53 3.07 -0.30
H -1.87 3.76 1.72
H -0.82 -1.33 0.18
H -0.34 -2.29 -2.03
H 0.95 -1.10 -2.29
H 2.45 -2.74 -1.29
H 1.11 -3.52 -0.41

19
transition state, 203 kJ/mol above the reactant
C -1.09 1.05 1.77
C -1.11 1.27 0.44
N -2.02 2.14 -0.18
O -2.57 3.08 0.72
C -0.17 0.62 -0.50
S 0.24 1.36 -1.93
C 0.35 -0.65 -0.14
C 1.32 -1.37 -0.90
C 1.81 -2.72 -0.43
S 3.53 -2.16 -0.27
H -1.75 1.59 2.42
H -0.39 0.36 2.20
H -1.56 2.65 -0.93
H -3.51 2.93 0.65
H 0.07 -1.06 0.82
H 1.24 -1.28 -1.98
H 2.34 -0.74 -0.73
H 1.69 -3.51 -1.16
H 1.38 -3.02 0.53

19
product, 1 kJ/mol relative to the reactant
C -1.15 1.13 1.61
C -1.32 1.20 0.28
N -2.38 1.91 -0.31
O -2.91 2.89 0.55
C -0.41 0.54 -0.68
S -0.27 1.12 -2.21
C 0.33 -0.63 -0.19
C 1.28 -1.26 -0.89
C 2.00 -2.45 -0.36
S 3.79 -2.13 -0.21
H -1.78 1.69 2.28
H -0.34 0.55 2.03
H -2.06 2.37 -1.16
H -3.84 2.65 0.61
H 0.05 -1.01 0.78
H 1.57 -0.89 -1.86
H 3.67 -1.08 0.61
H 1.94 -3.28 -1.07
H 1.60 -2.77 0.59

Bond lengths, start to saddle to product (Å; atoms in order): C7–S10 1.85, 3.52, 3.78; C8–H17 1.09, 1.21, 2.83; S10–H17 2.92, 1.90, 1.34